Easiest reactions found, calculated (electronic energies, gas phase; products apart; ±0.02 eV)

Reactant: O=C=NC1C=CO1
Product: O=C=N/C=C/C=O
Barrier: 0.81 eV
Reaction energy: -1.20 eV

Reactant: O=C=NC1C=CO1
Product: O=C=N/C=C\C=O
Barrier: 1.31 eV
Reaction energy: -1.17 eV

Reactant: O=C=NC1C=CO1
Product: N#COC1C=CO1
Barrier: 2.35 eV
Reaction energy: 1.11 eV

Reactant: O=C=NC1C=CO1
Product: O=C1[C@H]2O[C@@H]3[C@H]2N13
Barrier: 2.69 eV
Reaction energy: 1.71 eV

Reactant: O=C=NC1C=CO1
Product: C#C.O=C=NC=O
Barrier: 2.75 eV
Reaction energy: 0.37 eV